Computed reactions, easiest found (gas phase, electronic energies; from a machine-learned potential)

reaction, barrier, reaction energy (kJ/mol)
C#CP>>C1=CP1  226 ± 8  19 ± 1